Computed reactions, easiest found (gas phase, electronic energies; reactants and products apart; ±1.8 kJ/mol)

product, barrier, reaction energy (kJ/mol)

F.NC(=O)CF
NC(O)(F)CF	120	10  (addition)
N.O=C(F)CF	139	47
FCF.N[C]O	396	200